Calculated reactions, lowest barriers found (electronic energies, gas phase; products apart; from a machine-learned potential, ±0.6 kcal/mol)

{
 "reactant": "N=C(F)CC1(N)CC1",
 "reactions_kcal_mol": [
  {
   "product": "F.N#CCC1(N)CC1",
   "barrier": 47.5,
   "reaction_energy": 1.3,
   "type": "loss of hydrogen fluoride"
  },
  {
   "product": "F.N=C1CC2(CC2)N1",
   "barrier": 52.1,
   "reaction_energy": 21.2,
   "type": "loss of hydrogen fluoride"
  },
  {
   "product": "C=C(N)F.N=C1CC1",
   "barrier": 54.6,
   "reaction_energy": 41.1
  },
  {
   "product": "N=C1CCC(N)(F)C1",
   "barrier": 58.3,
   "reaction_energy": -26.2
  },
  {
   "product": "F.N=C=CC1(N)CC1",
   "barrier": 59.2,
   "reaction_energy": 28.8,
   "type": "loss of hydrogen fluoride"
  },
  {
   "product": "N/C(F)=C/C1(N)CC1",
   "barrier": 72.3,
   "reaction_energy": 9.5,
   "type": "[1,3] hydrogen shift"
  },
  {
   "product": "C=C(F)NC1(N)CC1",
   "barrier": 85.3,
   "reaction_energy": 11.9,
   "type": "[1,3] shift of a group"
  },
  {
   "product": "CCC(=N)CC(=N)F",
   "barrier": 87.3,
   "reaction_energy": -14.3
  }
 ]
}